Easiest computed reactions found for C[Si](C)(C)C1CS1, by partner (gas phase, no zero-point energy; relative to the pair in contact; products in contact; ±3 kJ/mol)

acetaldehyde enolate: C=COCC([S-])[Si](C)(C)C, barrier 47 kJ/mol, ΔE -42 kJ/mol
borohydride: B.CC([S-])[Si](C)(C)C, barrier 60 kJ/mol, ΔE -5 kJ/mol
chloride: C[Si](C)(C)C([S-])CCl, barrier 58 kJ/mol, ΔE 41 kJ/mol
methanethiolate: CSC(C[S-])[Si](C)(C)C, barrier 29 kJ/mol, ΔE -55 kJ/mol
cyanide: C[Si](C)(C)C([S-])CC#N, barrier 48 kJ/mol, ΔE -104 kJ/mol